Lowest calculated barriers found (gas phase, no zero-point energy; relative to separate molecules; products apart, ions in contact; closed-shell steps only; from a machine-learned potential)

# COC1C(=O)ON1NCN
- COC=C=O.NCNN=O: barrier 49.9 ± 0.7 kcal/mol; energy change 29.1 ± 0.7 kcal/mol
- COC1=C([O-])ON1[NH2+]CN: barrier 56.5 ± 0.7 kcal/mol; energy change 49.4 ± 0.7 kcal/mol
# CC(=O)OCCCl.Cl
- CC(O)(Cl)OCCCl: barrier 21.5 ± 0.6 kcal/mol; energy change 5.8 ± 0.6 kcal/mol
- CC(=O)Cl.OCCCl: barrier 29.3 ± 0.6 kcal/mol; energy change 10.6 ± 0.6 kcal/mol
# C#CC(C)Cl.C=CC(=C)C
- CC1=CCC=C(C(C)Cl)C1: barrier 23.2 ± 0.7 kcal/mol; energy change -63.1 ± 0.7 kcal/mol
- C=CC(=C)CC(=C)C(C)Cl: barrier 31.8 ± 0.7 kcal/mol; energy change -38.9 ± 0.7 kcal/mol
- C=C(C)C(C)C=C=C(C)Cl: barrier 35.9 ± 0.7 kcal/mol; energy change -25.3 ± 0.7 kcal/mol
# CS(=O)(=O)CCCl
- CS(=O)(O)=CCCl: barrier 59.4 ± 0.5 kcal/mol; energy change 42.7 ± 0.5 kcal/mol
- C=CCl.CS(=O)O: barrier 60.4 ± 0.5 kcal/mol; energy change 30.1 ± 0.5 kcal/mol
- C=S(=O)(O)CCCl: barrier 63.2 ± 0.5 kcal/mol; energy change 46.1 ± 0.5 kcal/mol
- C=CS(C)(=O)=O.Cl: barrier 63.4 ± 0.5 kcal/mol; energy change 20.4 ± 0.5 kcal/mol
- C=C.CS(=O)(=O)Cl: barrier 82.3 ± 2.1 kcal/mol; energy change 23.6 ± 0.5 kcal/mol
- C=S(C)(=O)OCCl: barrier 99.3 ± 0.5 kcal/mol; energy change 55.7 ± 0.5 kcal/mol
# N=C1ONCN=C1F
- N=C/N=C(/F)C(N)=O: barrier 51.3 ± 0.6 kcal/mol; energy change -45.6 ± 0.6 kcal/mol
- N#C/C(F)=N\CNO: barrier 65.1 ± 0.6 kcal/mol; energy change 7.1 ± 0.6 kcal/mol
- N=C1O[N-]C[NH+]=C1F: barrier 68.2 ± 0.6 kcal/mol; energy change 48.8 ± 2.1 kcal/mol
# C[Si](C)(C)CC(=O)OO[N+](=O)[O-]
- C[Si](C)(C)O[N+](=O)[O-].O=C1CO1: barrier 65.8 ± 0.8 kcal/mol; energy change -35.5 ± 0.8 kcal/mol
- CO[Si](C)(C)CC(=O)OON=O: barrier 80.9 ± 0.9 kcal/mol; energy change -45.8 ± 0.8 kcal/mol
# [C-]#[N+]C[N+](=O)[O-]
- N#CC[N+](=O)[O-]: barrier 41.4 ± 0.4 kcal/mol; energy change -21.6 ± 0.4 kcal/mol
- O=C=NCN=O: barrier 50.9 ± 2.1 kcal/mol; energy change -43.8 ± 0.4 kcal/mol
- C=N[C]ON=O: barrier 53.7 ± 0.4 kcal/mol; energy change 23.5 ± 0.5 kcal/mol
- O=[N+]([O-])C1C=N1: barrier 59.4 ± 0.4 kcal/mol; energy change 12.5 ± 0.4 kcal/mol
- [C-]#[N+][CH-][N+](=O)O: barrier 60.8 ± 0.4 kcal/mol; energy change 10.6 ± 0.4 kcal/mol
# O=NS/C(Br)=N\C=C\O
- O=NC(O)/C=N/C(=S)Br: barrier 19.4 ± 2.1 kcal/mol; energy change 0.0 ± 0.6 kcal/mol
- O=NS[C@]1(Br)N=C[C@@H]1O: barrier 36.5 ± 0.7 kcal/mol; energy change 11.2 ± 0.6 kcal/mol
- O=NO/C=C/N=C(\S)Br: barrier 66.0 ± 0.7 kcal/mol; energy change 9.1 ± 0.6 kcal/mol
# CC(C)CCCl.NN
- CC(C)CC[NH2+]N.[Cl-]: barrier 52.1 ± 0.6 kcal/mol; energy change -11.5 ± 0.6 kcal/mol
# ClCCc1ccncc1.[SiH4]
- [SiH3]C1C=NCC=C1CCCl: barrier 43.0 ± 0.8 kcal/mol; energy change 2.1 ± 0.7 kcal/mol
- [SiH3]C1C=C(CCCl)CC=N1: barrier 45.2 ± 0.8 kcal/mol; energy change 2.4 ± 0.7 kcal/mol
- [SiH3]N1C=CC(CCCl)C=C1: barrier 53.3 ± 0.7 kcal/mol; energy change -10.2 ± 0.7 kcal/mol
- [SiH3]C1(CCCl)C=CNC=C1: barrier 60.8 ± 0.8 kcal/mol; energy change 3.1 ± 0.7 kcal/mol
# NC(=O)CC(Cl)OC(F)(F)F
- N=C(O)CC(Cl)OC(F)(F)F: barrier 47.0 ± 0.8 kcal/mol; energy change 12.2 ± 0.8 kcal/mol
- N/C(O)=C\C(Cl)OC(F)(F)F: barrier 61.0 ± 0.8 kcal/mol; energy change 21.7 ± 0.8 kcal/mol
- N.O=C=CC(Cl)OC(F)(F)F: barrier 75.2 ± 0.8 kcal/mol; energy change 41.2 ± 0.8 kcal/mol
- NC(=O)C(CCl)OC(F)(F)F: barrier 79.3 ± 0.8 kcal/mol; energy change 0.9 ± 0.8 kcal/mol
- CC(Cl)OC(F)(F)F.N=C=O: barrier 85.8 ± 0.8 kcal/mol; energy change 14.4 ± 0.8 kcal/mol
# CC/C=C(/C=S)OC
- CCC1SC=C1OC: barrier 28.8 ± 0.6 kcal/mol; energy change 0.2 ± 0.6 kcal/mol
- C/C=C/C(=C\S)OC: barrier 51.8 ± 0.6 kcal/mol; energy change -1.8 ± 0.6 kcal/mol
- C=O.CCC=C=CS: barrier 59.8 ± 0.6 kcal/mol; energy change 28.0 ± 0.6 kcal/mol
- CO/C(=C\S)C1CC1: barrier 76.1 ± 0.6 kcal/mol; energy change 9.8 ± 0.6 kcal/mol